Computed reactions and their energies (gas phase, no zero-point energy; reactants and products apart; closed-shell steps only; ±0.6 kcal/mol)

# N/C(O)=C1/CNCN1

| product | reaction energy (kcal/mol) |
|---|---|
| C=C(NCN)C(N)=O | -18 |
| [NH3+]/C([O-])=C1/CNCN1 | 19 |
| NC(=O)C1=CNCN1.[H][H] | 8 |
| C=NCC(=N)C(N)O | 2 |
| C=NC/C(N)=C(/N)O | 6 |

---

# NNC(=O)Br.O=C=C1OCP1

| product | reaction energy (kcal/mol) |
|---|---|
| O=C([NH2+]/N=C(\[O-])Br)C1OCP1 | -17 |
| NNC(Br)OC(=O)C1=PCO1 | -26 |

---

# CCOC(=S)O/C(N)=C/C=O

| product | reaction energy (kcal/mol) |
|---|---|
| CCOC(=S)OC(=N)/C=C\O | 3 |
| CCOC(=O)S.N=C=CC=O | 19 |
| C=C.N/C(=C\C=O)OC(=O)S | 12 |
| CCOC(=S)C(C=O)C(N)=O | -12 |

---

# CC1=C(N)CCCC1=S

| product | reaction energy (kcal/mol) |
|---|---|
| C=CC/C(N)=C(/C)C=S | 27 |
| CC1=C([S-])CCC=C1[NH3+] | 53 |
| CC1C(=[NH2+])CCC=C1[S-] | 39 |
| CC1C(=N)CCCC1=S | 10 |
| CC1=C(N)C[C@H]2C[C@@]12S | 23 |

---

# C[C@H]1C=C2CNS[C@@]2(C)N1

| product | reaction energy (kcal/mol) |
|---|---|
| CC1=[NH+]C(C)=C(CN[S-])C1 | 36 |
| C=C/C=C1/CNSC1(C)N | 6 |

---

# C=C[C@]1(NCO)O[C@H]1O

| product | reaction energy (kcal/mol) |
|---|---|
| C=C/C(=N\CO)C(O)O | -14 |
| C=CC(O)(C=O)NCO | -13 |
| C=C[C@]1(N)O[C@H]1O.C=O | 16 |
| C/C=C1\OC1O.N=CO | 14 |
| C=C/C(=N/CO)C(O)O | -12 |
| C[C@@H]1OCN[C@]12O[C@H]2O | -12 |

---

# CC(CSCN)N(C)C

| product | reaction energy (kcal/mol) |
|---|---|
| C=CCSCN.CNC | 21 |
| C=C(C)N(C)C.NCS | 15 |

---

# C=CC(C=O)C(=O)CS

| product | reaction energy (kcal/mol) |
|---|---|
| C=C[C@H]1C(=O)CS[C@H]1O | -11 |
| C=C[C@H](C=O)[C@@]1(O)CS1 | 8 |
| C[C@H]1SCC(=O)[C@@H]1C=O | -21 |
| C/C=C(/C=O)C(=O)CS | -7 |
| C/C=C/C=O.O=C=CS | 21 |
| C=CCC(=O)CSC=O | -7 |
| C=CC(C=O)C=O.C=S | 34 |